Computed reactions, easiest found (electronic energies, gas phase; reactants and products apart; machine-learned potential)

Reactant: COC(Cl)(OCN)C(=S)CS
Product: C=N.COC(O)(Cl)C(=S)CS
Barrier: 33.1 ± 0.8 kcal/mol
Reaction energy: 13.7 ± 0.8 kcal/mol

Reactant: COC(Cl)(OCN)C(=S)CS
Product: CO[C@@](Cl)(OCN)[C@@]1(S)CS1
Barrier: 35.5 ± 0.8 kcal/mol
Reaction energy: -1.1 ± 0.8 kcal/mol

Reactant: COC(Cl)(OCN)C(=S)CS
Product: CO/C(Cl)=C(/S)CS.NC=O
Barrier: 45.2 ± 0.8 kcal/mol
Reaction energy: -2.2 ± 0.8 kcal/mol

Reactant: COC(Cl)(OCN)C(=S)CS
Product: COCN.O=C(Cl)C(=S)CS
Barrier: 71.5 ± 0.8 kcal/mol
Reaction energy: 6.5 ± 0.8 kcal/mol

* * *

Reactant: OCCN(F)OO
Product: O.[O-]/[N+](F)=C/CO
Barrier: 15.4 ± 2.1 kcal/mol
Reaction energy: -41.9 ± 0.5 kcal/mol

Reactant: OCCN(F)OO
Product: C=NOO.C=O.F
Barrier: 30.6 ± 0.5 kcal/mol
Reaction energy: -4.4 ± 0.5 kcal/mol

* * *

Reactant: CC1=C(Cl)C(CCO)C1
Product: C=C(C)/C(Cl)=C/CCO
Barrier: 36.6 ± 0.6 kcal/mol
Reaction energy: -6.0 ± 0.6 kcal/mol

Reactant: CC1=C(Cl)C(CCO)C1
Product: C=C(C)/C(Cl)=C\CCO
Barrier: 40.9 ± 0.6 kcal/mol
Reaction energy: -3.8 ± 0.6 kcal/mol

Reactant: CC1=C(Cl)C(CCO)C1
Product: C=CO.CC1CC=C1Cl
Barrier: 59.9 ± 0.6 kcal/mol
Reaction energy: 24.6 ± 0.6 kcal/mol

Reactant: CC1=C(Cl)C(CCO)C1
Product: C[C@@H]1C[C@H]2CCO[C@]21Cl
Barrier: 63.6 ± 0.6 kcal/mol
Reaction energy: -14.9 ± 0.6 kcal/mol

Reactant: CC1=C(Cl)C(CCO)C1
Product: C=CC1CC(C)=C1Cl.O
Barrier: 70.8 ± 0.6 kcal/mol
Reaction energy: 11.7 ± 0.6 kcal/mol

Reactant: CC1=C(Cl)C(CCO)C1
Product: C=O.CC1=C(Cl)C(C)C1
Barrier: 93.6 ± 0.7 kcal/mol
Reaction energy: 19.5 ± 0.6 kcal/mol

* * *

Reactant: C#CC(Br)C1=C(C)CN1
Product: C#CC(Br)C(=N)C(=C)C
Barrier: 32.1 ± 0.6 kcal/mol
Reaction energy: -15.4 ± 0.6 kcal/mol

Reactant: C#CC(Br)C1=C(C)CN1
Product: Br.C#C/C=C1/NCC1=C
Barrier: 37.6 ± 0.6 kcal/mol
Reaction energy: 10.4 ± 0.7 kcal/mol

Reactant: C#CC(Br)C1=C(C)CN1
Product: C=C1[C@@H](Br)[C@@]12NC=C2C
Barrier: 52.6 ± 0.7 kcal/mol
Reaction energy: 8.0 ± 0.6 kcal/mol

Reactant: C#CC(Br)C1=C(C)CN1
Product: CC12C=CC(Br)=C1NC2
Barrier: 70.0 ± 0.6 kcal/mol
Reaction energy: -22.6 ± 0.6 kcal/mol

* * *

Reactant: C=NC(C)OC/N=C(\C)Cl
Product: C=NC(C)(Cl)N=C.CC=O
Barrier: 42.7 ± 0.8 kcal/mol
Reaction energy: 11.1 ± 0.7 kcal/mol

Reactant: C=NC(C)OC/N=C(\C)Cl
Product: C=NC(C)=O.C=NC(C)Cl
Barrier: 46.1 ± 0.7 kcal/mol
Reaction energy: 0.5 ± 0.7 kcal/mol

Reactant: C=NC(C)OC/N=C(\C)Cl
Product: CC1=NCC(C)(Cl)NCO1
Barrier: 46.7 ± 0.7 kcal/mol
Reaction energy: -26.9 ± 0.7 kcal/mol

Reactant: C=NC(C)OC/N=C(\C)Cl
Product: C/C(Cl)=N\C=O.C/C=N\C
Barrier: 49.5 ± 0.7 kcal/mol
Reaction energy: 2.5 ± 0.7 kcal/mol

Reactant: C=NC(C)OC/N=C(\C)Cl
Product: C/C=N/C/N=C(/C)Cl.C=O
Barrier: 51.0 ± 0.8 kcal/mol
Reaction energy: 7.5 ± 0.7 kcal/mol

Reactant: C=NC(C)OC/N=C(\C)Cl
Product: C=NC(=C)Cl.C=NC(C)O
Barrier: 56.5 ± 0.7 kcal/mol
Reaction energy: 18.9 ± 0.7 kcal/mol

* * *

Reactant: C=CC(N)C(=O)NCCC
Product: C=CC(N)/C(O)=N\CCC
Barrier: 49.5 ± 0.7 kcal/mol
Reaction energy: 16.4 ± 0.7 kcal/mol

Reactant: C=CC(N)C(=O)NCCC
Product: C/C=C/N.CCCN=C=O
Barrier: 54.6 ± 0.7 kcal/mol
Reaction energy: 14.0 ± 0.7 kcal/mol

Reactant: C=CC(N)C(=O)NCCC
Product: C/C=C\N.CCCN=C=O
Barrier: 59.2 ± 0.7 kcal/mol
Reaction energy: 13.7 ± 0.7 kcal/mol

Reactant: C=CC(N)C(=O)NCCC
Product: CCCN1CCC(N)C1=O
Barrier: 81.8 ± 2.1 kcal/mol
Reaction energy: -16.1 ± 0.7 kcal/mol

Reactant: C=CC(N)C(=O)NCCC
Product: C=CCN.CCCN=C=O
Barrier: 87.3 ± 0.7 kcal/mol
Reaction energy: 20.2 ± 0.7 kcal/mol

* * *

Reactant: CP1SC1N.C[C@@H]1NC[C@@H]1O
Product: C[C@H]1[C@@H](O)CN1P(C)[C@H](N)S
Barrier: 24.9 ± 0.8 kcal/mol
Reaction energy: -10.6 ± 0.8 kcal/mol

* * *

Reactant: C=C/C(N)=C(/C)CO
Product: C=C(C)/C(N)=C\CO
Barrier: 52.8 ± 0.6 kcal/mol
Reaction energy: 1.3 ± 0.6 kcal/mol

Reactant: C=C/C(N)=C(/C)CO
Product: C=C=C(N)C(=C)C.O
Barrier: 62.5 ± 0.6 kcal/mol
Reaction energy: 23.6 ± 0.6 kcal/mol

Reactant: C=C/C(N)=C(/C)CO
Product: C=CC(=N)C(=C)C.O
Barrier: 62.5 ± 0.6 kcal/mol
Reaction energy: 8.0 ± 0.6 kcal/mol

Reactant: C=C/C(N)=C(/C)CO
Product: C=C/C(N)=C/C.C=O
Barrier: 63.1 ± 0.6 kcal/mol
Reaction energy: 18.8 ± 0.6 kcal/mol

Reactant: C=C/C(N)=C(/C)CO
Product: C[C@@H]1C(=N)[C@@]1(C)CO
Barrier: 65.8 ± 0.6 kcal/mol
Reaction energy: 17.5 ± 0.6 kcal/mol

Reactant: C=C/C(N)=C(/C)CO
Product: C=C[C@@H](N)[C@@]1(C)CO1
Barrier: 76.2 ± 0.6 kcal/mol
Reaction energy: 15.0 ± 0.6 kcal/mol